Calculated reactions (gas phase, electronic energies; machine-learned potential)

O=C1O[C@@H]2C(=[S:4])[CH2:3][C@@H:2]2[CH2:1]1>>O=C1OC(C(=[CH2:3])[SH:4])[CH:2]=[CH:1]1
broken C1–H5, C2–C3; formed S4–H5
Ea = 44.5 ± 0.8 kcal/mol   ΔE = -5.8 ± 0.6 kcal/mol

O=C1C[C@H]2[CH2:1][C:2](=S)[C@H:3]2O1>>O=C1C[C@H]2[CH2:1][C@@:3]2([CH:2]=S)O1
broken C1–C2, C3–H4; formed C1–C3, C2–H4
Ea = 64.7 ± 0.6 kcal/mol   ΔE = 2.2 ± 0.6 kcal/mol

O=C1O[C@@H]2C(=[S:2])C[C@@H]2[CH2:1]1>>[O-]C1=[CH:1][C@H]2CC(=[SH+:2])[C@H]2O1
broken C1–H3; formed S2–H3
Ea = 66.0 ± 2.1 kcal/mol   ΔE = 56.7 ± 2.1 kcal/mol

O=C1C[C@H]2CC(=[S:1])[C@H:2]2O1>>O=C1CC2CC([SH:1])=[C:2]2O1
broken C2–H3; formed S1–H3
Ea = 78.1 ± 0.6 kcal/mol   ΔE = 16.7 ± 0.6 kcal/mol

S=C1C[C@H]2[C@@H]1OC(=[O:1])[CH2:2]2>>S=C1C[C@H]2[C@@H]1OC([OH:1])=[CH:2]2
broken C2–H3; formed O1–H3
Ea = 79.0 ± 0.6 kcal/mol   ΔE = 21.2 ± 0.6 kcal/mol

O=[C:1]1C[C@H]2CC(=S)[C@H:2]2[O:3]1>>O=[CH:1]CC1CC(=S)[C:2]1=[O:3]
broken C1–O3, C2–H4; formed C1–H4
Ea = 96.7 ± 0.6 kcal/mol   ΔE = 17.2 ± 0.6 kcal/mol